Easiest computed reactions found for COCO, by partner (electronic energies, gas phase; relative to separate molecules; products apart, ions in contact; closed-shell steps only; machine-learned potential)

barrier and reaction energy in kcal/mol
formonitrile oxide → C=O.CO/C=N\O   20.8 ± 0.5   -10.0 ± 0.5
vinyl alcohol → C=CO.C=O.CO   23.6 ± 0.3   17.9 ± 0.3
N,N-dimethylvinylamine → CC=[N+](C)C.COC[O-]   28.1 ± 0.6   27.3 ± 0.6
phosphaethene → COCOPC   31.3 ± 0.4   -35.3 ± 0.4
formic acid → COCOC(O)O   37.0 ± 0.3   0.5 ± 0.3
silane → COCO[SiH3].[H][H]   40.8 ± 0.4   -16.1 ± 0.3
imidazole → COCOC1NC=CN1   41.2 ± 0.6   12.3 ± 0.6
2-methoxybutadiene → C=CC(C)(OC)OCOC   44.2 ± 0.4   -12.6 ± 0.4
hydrogen cyanide → COCOC=N   54.3 ± 0.4   -10.6 ± 0.4
hydrazine → COCNN.O   67.9 ± 0.4   -6.2 ± 0.4
phosphine → COCOP.[H][H]   69.0 ± 0.3   7.8 ± 0.4
ammonia → COCN.O   69.5 ± 0.4   -1.3 ± 0.3
ethanol → CCOCOC.O   70.7 ± 0.3   -4.2 ± 0.3
dimethylamine → CN(C)CO.CO   71.4 ± 0.5   -1.9 ± 0.5